Loss of bromide, calculated (gas phase, no zero-point energy; relative to separate molecules; products in contact; closed-shell steps only)

reaction energy, barrier in kcal/mol
N/C(O)=C(\N)Cl.OC(Br)Br | NC(Cl)C(=[NH2+])O.O=CBr.[Br-] | -18 ± 1 | 1 ± 1
C[C@H]1O[C@@H]1OBr | C/C=[O+]/C=O.[Br-] | 11 ± 2 | 28 ± 2
NC1=C(Br)N(N)CC1 | N=[N+]1C=C(N)CC1.[Br-] | -1 ± 1 | 68 ± 1
O=C1SC=C(F)CC1Br | O=C1[S+]=C[C@]2(F)C[C@H]12.[Br-] | 66 ± 2 | 69 ± 2